Calculated reaction path (gas phase, electronic energies; machine-learned potential, ±0.6 kcal/mol)

C=CN1OCNOC1(Cl)C#N → C=CN1OC[NH+]([O-])C1(Cl)C#N ([1,2] shift of a group)

17
reactant, positions in Å
C 0.94 -2.41 -0.10
C 1.18 -1.22 0.44
N 0.73 0.05 0.03
O 0.18 0.64 1.23
C -0.04 2.02 0.96
N -1.05 2.21 -0.04
O -0.61 1.52 -1.22
C -0.31 0.16 -0.98
Cl 0.30 -0.40 -2.53
C -1.55 -0.57 -0.62
N -2.53 -1.09 -0.30
H 0.30 -2.56 -0.96
H 1.42 -3.28 0.32
H 1.82 -1.12 1.31
H 0.89 2.48 0.62
H -0.39 2.45 1.89
H -1.92 1.76 0.24

17
transition state, 41.7 kcal/mol above the reactant
C 1.55 -2.38 -0.04
C 1.42 -1.14 0.43
N 0.45 -0.21 0.00
O -0.18 0.38 1.13
C -0.19 1.80 1.01
N -1.16 2.28 0.07
O -0.88 2.16 -1.17
C -0.47 -0.52 -0.99
Cl 0.11 -0.73 -2.58
C -1.84 -0.54 -0.74
N -2.98 -0.51 -0.49
H 0.86 -2.79 -0.77
H 2.37 -2.98 0.29
H 2.09 -0.72 1.16
H 0.79 2.15 0.69
H -0.45 2.15 2.01
H -2.14 2.22 0.32

17
product, 25.8 kcal/mol relative to the reactant
C 1.84 -2.06 -0.10
C 1.27 -0.87 -0.01
N -0.13 -0.80 0.29
O -0.36 -0.04 1.49
C -0.18 1.32 1.16
N -0.59 1.47 -0.29
O 0.37 2.01 -1.03
C -0.94 -0.04 -0.63
Cl -0.60 -0.37 -2.29
C -2.36 -0.22 -0.33
N -3.49 -0.26 -0.09
H 1.26 -2.96 0.06
H 2.89 -2.16 -0.34
H 1.80 0.06 -0.19
H 0.86 1.65 1.17
H -0.81 1.91 1.82
H -1.47 1.99 -0.36

Bond lengths, start to saddle to product (Å; atoms in order): O7-C8 1.41, 2.72, 2.46; N6-C8 2.37, 3.07, 1.59


SC1CCOCN1 → [S-]C1CCOC[NH2+]1 ([1,3] hydrogen shift)

16
reactant, positions in Å
S -2.26 0.50 -0.02
C -0.64 0.56 0.81
C 0.34 1.27 -0.13
C 0.80 0.34 -1.24
O 1.32 -0.86 -0.70
C 0.31 -1.53 0.04
N -0.19 -0.78 1.17
H -2.85 -0.26 0.91
H -0.76 1.13 1.72
H -0.10 2.18 -0.54
H 1.22 1.56 0.46
H -0.03 0.11 -1.92
H 1.60 0.80 -1.82
H 0.75 -2.45 0.40
H -0.54 -1.75 -0.61
H 0.55 -0.69 1.87

16
transition state, 31.3 kcal/mol above the reactant
S -2.37 0.53 0.15
C -0.67 0.74 0.76
C 0.38 1.33 -0.17
C 0.80 0.34 -1.23
O 1.23 -0.87 -0.61
C 0.14 -1.49 -0.01
N -0.42 -0.71 1.11
H -1.69 -0.77 0.99
H -0.68 1.28 1.71
H -0.02 2.24 -0.62
H 1.26 1.61 0.42
H -0.03 0.13 -1.91
H 1.65 0.71 -1.80
H 0.48 -2.45 0.38
H -0.67 -1.63 -0.72
H 0.12 -0.83 1.96

16
product, 19.4 kcal/mol relative to the reactant
S -2.36 0.59 -0.13
C -0.80 0.75 0.69
C 0.37 1.31 -0.12
C 0.77 0.37 -1.23
O 1.14 -0.90 -0.67
C 0.05 -1.50 -0.07
N -0.36 -0.69 1.12
H -1.20 -1.08 1.53
H -0.88 1.27 1.64
H 0.05 2.27 -0.53
H 1.23 1.49 0.52
H -0.06 0.23 -1.93
H 1.65 0.72 -1.77
H 0.35 -2.49 0.27
H -0.83 -1.53 -0.70
H 0.40 -0.67 1.80

Bond lengths, start to saddle to product (Å; atoms in order): S1-H8 1.34, 1.70, 2.62; N7-H8 2.73, 1.28, 1.02